Calculated start, saddle point and product (gas phase, no zero-point energy; ±0.6 kcal/mol)

CC#CC=C=CCC#N → C/C=C1C=C\1/C=C\C#N

Start (Å)
C -2.060 0.962 -0.100
C -1.128 0.270 -0.693
C -0.178 -0.412 -1.295
C -1.881 2.370 0.419
C -0.562 2.927 0.126
N 0.479 3.370 -0.106
C 0.749 -1.244 -0.599
C 1.554 -1.947 -0.038
C 2.529 -2.785 0.650
H -3.037 0.523 0.059
H -0.085 -0.340 -2.372
H -2.028 2.388 1.499
H -2.635 3.027 -0.016
H 3.080 -3.397 -0.062
H 2.037 -3.446 1.360
H 3.244 -2.171 1.195

Saddle point (Å), 51.2 kcal/mol above the start
C -1.788 0.573 -0.621
C -1.133 0.149 -1.712
C -0.114 -0.553 -2.166
C -1.077 1.290 0.387
C -0.035 2.203 0.016
N 0.831 2.917 -0.272
C 0.504 -1.029 -0.955
C 0.680 -0.839 0.288
C 1.454 -1.365 1.444
H -2.753 0.154 -0.369
H 0.306 -0.618 -3.154
H -0.129 0.127 0.628
H -1.613 1.566 1.284
H 2.142 -2.142 1.125
H 0.783 -1.776 2.196
H 2.021 -0.559 1.908

Product (Å), 7.9 kcal/mol from the start
C -2.055 0.873 -0.809
C -0.962 -0.045 -0.849
C -0.398 -1.094 -1.434
C -2.162 1.863 0.098
C -1.188 2.101 1.114
N -0.421 2.332 1.952
C 0.295 -0.524 -0.309
C 1.306 -0.491 0.552
C 2.441 -1.469 0.520
H -2.832 0.758 -1.552
H -0.452 -1.840 -2.207
H 1.300 0.278 1.313
H -3.012 2.531 0.088
H 2.319 -2.182 -0.293
H 2.503 -2.030 1.454
H 3.398 -0.963 0.388

Bond lengths, start to saddle to product (Å; atoms in order): C4–H12 1.09, 1.52, 4.00; C2–C7 2.41, 2.15, 1.45; C8–H12 5.83, 1.31, 1.08


C=CC=C=CC#CC → CC#CC#C/C=C\C ([1,5] hydrogen shift)

Start (Å)
C 0.403 0.814 -1.161
C -0.787 0.257 -1.187
C -1.962 -0.326 -1.230
C 1.062 1.198 0.047
C 1.645 1.524 1.054
C 2.330 1.909 2.282
C -2.175 -1.778 -1.148
C -1.268 -2.662 -0.723
H 0.920 0.994 -2.097
H -2.839 0.302 -1.329
H 3.047 2.705 2.091
H 1.616 2.265 3.023
H 2.866 1.062 2.706
H -3.155 -2.125 -1.451
H -0.288 -2.344 -0.391
H -1.493 -3.717 -0.697

Saddle point (Å), 43.8 kcal/mol above the start
C -0.254 0.586 -0.492
C -1.498 0.865 -0.708
C -2.491 0.058 -1.231
C 0.791 0.913 0.377
C 1.738 1.152 1.090
C 2.864 1.463 1.962
C -2.177 -1.300 -1.278
C -0.970 -1.826 -0.775
H -0.127 -0.571 -1.078
H -3.332 0.444 -1.784
H 3.533 2.177 1.481
H 2.521 1.894 2.900
H 3.434 0.563 2.184
H -2.766 -1.910 -1.951
H -0.705 -1.654 0.261
H -0.641 -2.780 -1.168

Product (Å), -8.9 kcal/mol from the start
C -0.117 0.808 0.010
C -1.053 0.234 -0.509
C -2.163 -0.411 -1.119
C 0.940 1.446 0.600
C 1.874 2.011 1.126
C 2.992 2.697 1.760
C -2.249 -1.739 -1.304
C -1.207 -2.729 -0.906
H -0.370 -2.241 -0.412
H -2.976 0.226 -1.445
H 3.433 3.421 1.079
H 2.660 3.225 2.651
H 3.762 1.985 2.052
H -3.144 -2.120 -1.780
H -1.627 -3.477 -0.234
H -0.833 -3.261 -1.782

Bond lengths, start to saddle to product (Å; atoms in order): C1–H9 1.08, 1.30, 3.09; C8–H9 4.48, 1.54, 1.09


CCC/N=C(\N)N(C)S → CCCNC(=N)[NH+](C)[S-]

Start (Å)
C -2.972 0.020 0.317
C -2.170 -1.202 0.735
C -0.726 -0.854 1.055
N -0.044 -0.374 -0.135
C 1.178 -0.053 -0.018
N 1.910 0.009 1.157
N 1.946 0.344 -1.141
C 2.422 1.731 -1.092
S 1.365 -0.137 -2.657
H -2.990 0.760 1.118
H -4.002 -0.241 0.079
H -2.523 0.485 -0.559
H -2.623 -1.666 1.615
H -2.174 -1.946 -0.062
H -0.214 -1.741 1.452
H -0.712 -0.089 1.844
H 2.888 -0.199 1.049
H 1.488 -0.448 1.946
H 3.172 1.870 -1.866
H 1.602 2.436 -1.260
H 2.865 1.931 -0.120
H 0.159 0.464 -2.649

Saddle point (Å), 45.9 kcal/mol above the start
C -2.994 0.266 0.093
C -2.211 -0.843 0.779
C -0.844 -0.386 1.268
N -0.018 0.051 0.153
C 1.214 -0.249 0.205
N 2.150 -0.859 0.937
N 2.111 0.156 -0.940
C 2.341 1.608 -0.976
S 1.598 -0.511 -2.459
H -3.171 1.095 0.779
H -3.961 -0.093 -0.256
H -2.440 0.652 -0.760
H -2.774 -1.224 1.634
H -2.070 -1.680 0.092
H -0.370 -1.202 1.826
H -0.972 0.449 1.965
H 2.850 -0.522 -0.185
H 1.915 -1.266 1.830
H 3.074 1.835 -1.744
H 1.402 2.116 -1.187
H 2.711 1.909 0.003
H 0.305 -0.200 -2.248

Product (Å), 6.5 kcal/mol from the start
C -2.816 0.452 0.126
C -2.237 -0.901 0.516
C -0.824 -0.807 1.067
N 0.083 -0.319 0.047
C 1.396 -0.214 0.309
N 2.077 -0.294 1.378
N 2.187 0.136 -0.892
C 2.263 1.617 -1.034
S 1.658 -0.664 -2.422
H -2.842 1.122 0.986
H -3.832 0.346 -0.247
H -2.221 0.929 -0.651
H -2.862 -1.371 1.275
H -2.233 -1.573 -0.345
H -0.494 -1.785 1.431
H -0.803 -0.114 1.913
H 3.118 -0.207 -0.666
H 1.498 -0.536 2.177
H 2.947 1.831 -1.847
H 1.269 1.969 -1.289
H 2.608 2.044 -0.095
H -0.094 -0.560 -0.928

Changing bonds at start, saddle and product (Å; atoms numbered as listed): N6–H17 1.01, 1.36, 2.30; S9–H22 1.35, 1.35, 2.30; N4–H22 2.66, 2.44, 1.02; N7–H17 2.44, 1.25, 1.02